Calculated reactions (gas phase, electronic energies; machine-learned potential, ±0.6 kcal/mol)

CCC[CH:2](C(S)=[CH2:1])[O:3][CH3:4] → CCC/[CH:2]=C(\S)[CH3:1].[O:3]=[CH2:4] (loss of formaldehyde): broken C2-O3, C4-H5; formed C1-H5; barrier 49.8 kcal/mol

CCC[CH:2](C(S)=[CH2:1])[O:3][CH3:4] → CCC/[CH:2]=C(/S)[CH3:1].[O:3]=[CH2:4] (loss of formaldehyde): broken C2-O3, C4-H5; formed C1-H5; barrier 52.3 kcal/mol

CCCC(OC)C(=[CH2:1])[SH:2] → CCCC(OC)C([CH3:1])=[S:2] ([1,3] hydrogen shift): broken S2-H3; formed C1-H3; barrier 56.4 kcal/mol

CCCC(OC)[C:2](=[CH2:1])[SH:3] → CCCC(OC)[C:2]#[CH:1].[SH2:3] (loss of hydrogen sulfide): broken C1-H4, C2-S3; formed S3-H4; barrier 86.9 kcal/mol

COC(CC[CH3:3])[C:2](S)=[CH2:1] → CO[C@H]1CC[CH2:3][C@@:2]1(S)[CH3:1] (rearrangement): broken C3-H4; formed C1-H4, C2-C3; barrier 100.3 kcal/mol